Calculated reactions, lowest barriers found (electronic energies, gas phase; closed-shell steps only; machine-learned potential, ±0.03 eV)

Reactions of CN(C)C#CCB(O)O
→ C=[N+](C)/[C-]=C/CB(O)O: barrier 2.51 eV, energy change +1.04 eV